Calculated reactions (gas phase, electronic energies; relative to separate molecules; closed-shell steps only)

reactant: N#C/C=C/CCl.NN
product: N=C=CC(CCl)NN
barrier: 40 ± 1 kcal/mol

reactant: N#C/C=C/CCl.NN
product: N#C/C=C/C[NH2+]N.[Cl-]
barrier: 47 ± 1 kcal/mol

reactant: N#C/C=C/CCl.NN
product: NNC1=NC1CCCl
barrier: 86 ± 2 kcal/mol

reactant: C=CCCl.[N-]=[N+]=N
product: ClCC1CNN=N1
barrier: 20 ± 1 kcal/mol

reactant: C=CCCl.[N-]=[N+]=N
product: ClCC1CN=NN1
barrier: 20 ± 1 kcal/mol

reactant: C=CCCl.[N-]=[N+]=N
product: CC(CCl)N=[N+]=[N-]
barrier: 24 ± 1 kcal/mol

reactant: C=CCCl.[N-]=[N+]=N
product: [N-]=[N+]=NCCCCl
barrier: 27 ± 1 kcal/mol

reactant: C=CCCl.[N-]=[N+]=N
product: ClCC1CN1.N#N
barrier: 36 ± 1 kcal/mol

reactant: C=CCCl.[N-]=[N+]=N
product: N=NN1CC1CCl
barrier: 36 ± 1 kcal/mol